[1,4] shift of a group: 9 computed examples (gas phase, electronic energies; closed-shell steps only; machine-learned potential)

(barrier; kJ/mol)
C=C(C)C([O-])CC(=C)C1CC1 → C=[C-]CC(OC1CC1)C(=C)C: 386 ± 2
C=C(CN)CC([O-])N(C)C → C=[C-]CC(OCN)N(C)C: 395 ± 3
C=CC[C@@H]([O-])[C@H]1CO1 → C=CC[C@H]1OC[C@H]1[O-]: 140 ± 1
C=C(C#N)CC([O-])C(C)C → C=[C-]CC(OC#N)C(C)C: 218 ± 3
C/C([O-])=C/C(=O)C[N+](=O)[O-] → CC(=O)C([O-])C(=O)CN=O: 206 ± 4
NON1CC1=C=O → N/C([O-])=C1/C[N+]1=O: 138 ± 2
C=C(CC([O-])C(=O)OC)OC → C=C(CC(OC)C(=O)[O-])OC: 169 ± 2
C=CCC(N)[O-] → NC[CH-]CC=O: 191 ± 2
C=C(N)CC([O-])C(=O)OC → C=C(N)CC(OC)C(=O)[O-]: 194 ± 3